Isomers, calculated energies in kcal/mol (gas phase, no zero-point energy; best shapes found; ±0.6 kcal/mol)

| isomer | energy |
|---|---|
| N=C1CCC=NC1=C=O | 0.0 |
| O=C1NC2=CCC=NC12 | 2.2 |
| NC1=CCC=NC1=C=O | 2.5 |
| O=C1NC2=C1N=CCC2 | 13.4 |
| NC1=CC=CN2C(=O)C12 | 16.6 |
| NC1=C2N=CCC1C2=O | 57.0 |